Computed activation energies (electronic energies, gas phase; machine-learned potential, ±0.03 eV)

Start: C=C/C=C\OC(C=C)C1CCC1
→ C=CC(C=O)C/C=C/C1CCC1: barrier 1.27 eV
→ C1=C[C@@H]2C[C@H](C1)[C@H](C1CCC1)O2: barrier 1.87 eV

* * *

Start: C=CC(O/C=C/C#N)c1cccs1
→ N#CC(C=O)C/C=C/c1cccs1: barrier 1.09 eV
→ C=C=Cc1cccs1.N#CCC=O: barrier 2.15 eV